Calculated reactions, lowest barriers found (gas phase, electronic energies; reactants and products apart; closed-shell steps only)

Reactions of C1=NC=NNC1.[C-]#[N+]C/C=C/O
- O/C=C/CN1[C]N2C=NC1CN2: barrier 181 ± 4 kJ/mol   reaction energy 82 ± 4 kJ/mol


Reactions of N#CO[C@H](CO)[C@@H](N)Br
- Br.N#COC(C=N)CO: barrier 144 ± 3 kJ/mol   reaction energy 93 ± 3 kJ/mol
- N/C(Br)=C\CO.N=C=O: barrier 168 ± 3 kJ/mol   reaction energy -36 ± 3 kJ/mol
- N=C1OC[C@H]([C@@H](N)Br)O1: barrier 235 ± 3 kJ/mol   reaction energy -86 ± 3 kJ/mol
- N=C1N[C@@H](Br)[C@@H](CO)O1: barrier 272 ± 3 kJ/mol   reaction energy -97 ± 3 kJ/mol


Reactions of BrCC1CSC1.FC1(F)NO1
- BrCC1=CSC1.NC(O)(F)F: barrier 136 ± 9 kJ/mol   reaction energy -227 ± 3 kJ/mol


Reactions of C=C=C(N)CN=C=O
- C=C(N)C(=C)OC#N: barrier 181 ± 2 kJ/mol   reaction energy 34 ± 2 kJ/mol
- C=C=C1CN=C(O)N1: barrier 226 ± 2 kJ/mol   reaction energy -5 ± 2 kJ/mol
- C=C=C1CNC(=O)N1: barrier 286 ± 2 kJ/mol   reaction energy -70 ± 2 kJ/mol
- C=C1N2CC1(N)C2=O: barrier 302 ± 2 kJ/mol   reaction energy 175 ± 2 kJ/mol